Lowest calculated barriers found (electronic energies, gas phase; reactants and products apart; closed-shell steps only; from a machine-learned potential)

product, reaction energy, barrier (kcal/mol)

From C=C(N)P/C=C/C
C=C[C@@H]1P[C@@]1(C)N	+4 ± 1	49 ± 1
C=C(N)P1CC1C	-3 ± 1	50 ± 2
C/C=C/P1CC1N	+1 ± 1	56 ± 2
C=C([NH-])/[PH+]=C\CC	+54 ± 2	57 ± 1  ([1,5] hydrogen shift)
C[C@@H]1C[C@@]2(N)P[C@@H]12	+8 ± 1	60 ± 1
C=C1NC(C)CP1	-15 ± 1	66 ± 2
CC1CPC(=N)C1	-21 ± 1	66 ± 2
From CB1C=C1CF.CNC=N
CN[C@@H](N)[C@@H]1B(C)/C1=C\F	+11 ± 1	39 ± 1  (addition)
CB1[C@@H](CF)[C@@H]1N(C)C=N	0 ± 1	53 ± 1  (addition)
C/N=C\NC1(CF)CB1C	0 ± 1	57 ± 1  (addition)
C/N=C\N[C@@H]1B(C)[C@H]1CF	+3 ± 1	58 ± 1  (addition)
From CC1(C)NOB1C=N
CC(C)=[NH+][B-](=O)C=N	-59 ± 1	25 ± 1
CC(C)=N.N=CB=O	-38 ± 1	38 ± 2  (retro-[2+2] cycloaddition)
CC1=[NH+]O[B-]1(C)C=N	+10 ± 1	43 ± 1  ([1,2] shift of a group)
C=C(C)NOBC=N	+6 ± 1	49 ± 1
CC(C)=[N+]1O[BH-]1C=N	0 ± 1	71 ± 1
From CCC(=O)C(=O)CCOC
CCC1(O)O/C1=C/COC	+35 ± 1	57 ± 1
C/C=C1/OC1(O)CCOC	+34 ± 1	60 ± 1
CCC(=O)/C(O)=C\COC	+7 ± 1	70 ± 1  ([1,3] hydrogen shift)
CCC(=O)/C(O)=C/COC	+2 ± 1	74 ± 1  ([1,3] hydrogen shift)
CC=C=O.COCCC=O	+31 ± 1	77 ± 1
From CC[C@@H]1O[C@@H]1N
CCC(O)C=N	-13 ± 1	34 ± 1
CCC(=O)CN	-21 ± 1	43 ± 1
C/C=C/C(N)O	-11 ± 1	61 ± 1
CCCC(N)=O	-39 ± 1	61 ± 2
C/C=C\C(N)O	-9 ± 1	64 ± 1
From C=C1CC(S)C1.CC(=O)CSO
CC(=O)CSO[C@]1(C)C[C@@H](S)C1	-21 ± 1	38 ± 1  (addition)
C=C(CSO)O[C@]1(C)C[C@@H](S)C1	-8 ± 1	38 ± 1  (addition)
C/C(=C\SO)O[C@]1(C)C[C@@H](S)C1	-7 ± 1	38 ± 1  (addition)
C=C1CC(SC(C)=O)C1.CSO	-6 ± 1	68 ± 1